Calculated reactions (gas phase, electronic energies; closed-shell steps only; machine-learned potential)

CS[C@:1]1(C)N[C@H:2]1N>>CS/[C:1](C)=[NH+]/[CH-:2]N
broken C1–C2
barrier 41.2 ± 0.6 kcal/mol

CS[C@:1]1(C)N[C@H:2]1N>>CS/[C:1](C)=[NH+]\[CH-:2]N
broken C1–C2
barrier 48.0 ± 2.1 kcal/mol

CS[C@]1(C)[NH:1][C@H:2]1[NH2:3]>>CSC(C)([NH2:1])[CH:2]=[NH:3]
broken N1–C2, N3–H4; formed N1–H4
barrier 58.8 ± 0.5 kcal/mol

CS[C@]1(C)[NH:1][C@H:2]1[NH2:3]>>CSC1(C)[N:1]=[CH:2]1.[NH3:3]
broken N1–H4, C2–N3; formed N3–H4
barrier 59.0 ± 0.5 kcal/mol

C[S:1][C@:2]1([CH3:3])N[C@H]1N>>C[SH:1].NC1N[C:2]1=[CH2:3]
broken S1–C2, C3–H4; formed S1–H4
barrier 74.3 ± 0.5 kcal/mol

CCO[CH2:1][C:2](CBr)(CNC)[F:3]>>CCO/[CH:1]=[C:2](\CBr)CNC.[FH:3]
broken C1–H4, C2–F3; formed F3–H4
barrier 56.5 ± 0.8 kcal/mol

CCO[CH2:1][C:2](CBr)(CNC)[F:3]>>CCO/[CH:1]=[C:2](/CBr)CNC.[FH:3]
broken C1–H4, C2–F3; formed F3–H4
barrier 57.6 ± 0.8 kcal/mol

CNCC(F)(C[O:2][CH2:1]C)[CH2:3]Br>>CNC[C@@](F)(C[OH:2])[C@H:3](Br)[CH2:1]C
broken C1–O2, C3–H4; formed C1–C3, O2–H4
barrier 104.9 ± 0.8 kcal/mol

CCC(=C=N)[N:1](/C(C)=C\[NH2:3])[OH:2]>>CCC(=C=N)/[N:1]=C(/C)C=[NH:3].[OH2:2]
broken N1–O2, N3–H4; formed O2–H4
barrier 23.4 ± 0.9 kcal/mol

CCC(=C=[NH:1])[N:2](/C(C)=C\N)[OH:3]>>CC/C(C#[N:1])=[N:2]\C(C)=C/N.[OH2:3]
broken N1–H4, N2–O3; formed O3–H4
barrier 34.2 ± 0.8 kcal/mol